Computed reactions and their energies (gas phase, electronic energies; products apart; closed-shell steps only; from a machine-learned potential)

{"reactant": "CC(=O)CC=O", "reactions_ev": [{"product": "C=C(C)OC=O", "reaction_energy": 0.12, "error": 0.01, "type": "[1,3] shift of a group"}, {"product": "C=COC(C)=O", "reaction_energy": -0.07, "error": 0.01, "type": "[1,3] shift of a group"}, {"product": "C=C=O.C=CO", "reaction_energy": 1.51, "error": 0.01, "type": "loss of ketene"}, {"product": "C/C(O)=C\\C=O", "reaction_energy": 0.15, "error": 0.01, "type": "[1,3] hydrogen shift"}, {"product": "C/C(O)=C/C=O", "reaction_energy": -0.24, "error": 0.01, "type": "[1,3] hydrogen shift"}, {"product": "CC(=O)/C=C/O", "reaction_energy": 0.11, "error": 0.01, "type": "[1,3] hydrogen shift"}, {"product": "C=C1CC(O)O1", "reaction_energy": 0.96, "error": 0.01}, {"product": "CC(=O)/C=C\\O", "reaction_energy": -0.25, "error": 0.01, "type": "[1,3] hydrogen shift"}, {"product": "C=C(O)CC=O", "reaction_energy": 0.44, "error": 0.01, "type": "[1,3] hydrogen shift"}]}


{"reactant": "CC(C)(C)C(=O)C[N+](=O)[O-]", "reactions_ev": [{"product": "CC(C)(C)C(=O)/C=[N+](/[O-])O", "reaction_energy": 0.13, "error": 0.03, "type": "[1,3] hydrogen shift"}, {"product": "CC(C)(C)C(=O)/C=[N+](\\[O-])O", "reaction_energy": 0.49, "error": 0.03, "type": "[1,3] hydrogen shift"}, {"product": "CC(C)(C)C1(O)C=[N+]([O-])O1", "reaction_energy": 0.97, "error": 0.03}, {"product": "CC1(C)CON(O)CC1=O", "reaction_energy": 0.26, "error": 0.03}, {"product": "CC(C)(C)C(=O)CON=O", "reaction_energy": 0.05, "error": 0.03, "type": "[1,2] shift of a group"}]}